Lowest calculated barriers found (gas phase, no zero-point energy; products apart)

reactant: C/C=C1\C=NCOC1(O)S
product: C/C=C1\C=NCOC1=O.S
barrier: 1.34 ± 0.03 eV
reaction energy: -0.11 ± 0.03 eV

reactant: C/C=C1\C=NCOC1(O)S
product: C/C=C(\C=N/CO)C(O)=S
barrier: 1.64 ± 0.03 eV
reaction energy: 0.17 ± 0.03 eV

reactant: C/C=C1\C=NCOC1(O)S
product: C/C=C1\C=NCOC1=S.O
barrier: 1.74 ± 0.03 eV
reaction energy: 0.25 ± 0.03 eV

reactant: C/C=C1\C=NCOC1(O)S
product: C/C=C(\C=N/CO)C(=O)S
barrier: 1.99 ± 0.03 eV
reaction energy: 0.15 ± 0.03 eV

reactant: C/C=C1\C=NCOC1(O)S
product: CC[C@@]12C=NCO[C@]1(O)S2
barrier: 2.19 ± 0.09 eV
reaction energy: -0.02 ± 0.03 eV

reactant: C/C=C1\C=NCOC1(O)S
product: CCC1=CN=COC1(O)S
barrier: 2.80 ± 0.03 eV
reaction energy: -0.28 ± 0.03 eV

reactant: C/C=C1\C=NCOC1(O)S
product: CCC(/C=N\C=O)=C(/O)S
barrier: 2.88 ± 0.03 eV
reaction energy: 0.10 ± 0.03 eV

reactant: C1CC2=C(S1)SC2
product: C=C1CCSC1=S
barrier: 0.96 ± 0.02 eV
reaction energy: -0.87 ± 0.02 eV

reactant: C1CC2=C(S1)SC2
product: C/C=C1/CSC1=S
barrier: 2.51 ± 0.02 eV
reaction energy: -0.33 ± 0.02 eV